Computed reactions, easiest found (gas phase, electronic energies; closed-shell steps only; ±2 kJ/mol)

Reactant: CC1=CC(F)C(=O)N1
Product: CC1=CC(F)C(O)=N1
Barrier: 231 kJ/mol
Reaction energy: 55 kJ/mol

Reactant: CC1=CC(F)C(=O)N1
Product: CC(=N)/C=C(/F)C=O
Barrier: 232 kJ/mol
Reaction energy: 116 kJ/mol

Reactant: CC1=CC(F)C(=O)N1
Product: CC1=[NH+]C([O-])=C(F)C1
Barrier: 248 kJ/mol
Reaction energy: 153 kJ/mol